Easiest reactions found, calculated (gas phase, electronic energies; reactants and products apart; closed-shell steps only)

product, barrier, reaction energy (kcal/mol)

# C1NN/C1=N\C1C[SiH2]1
[SiH3]C/C=N\C1=NNC1	31.0 ± 0.7	-15.7 ± 0.6
C[SiH2]/C=N/C1=NNC1	42.1 ± 0.6	-19.0 ± 0.6

# C=N/C(CCC)=C(\C)CNC
C=CC.CN=C=C(C)CNC	61.0 ± 0.8	29.6 ± 0.8  (loss of propene)

# FC1=C(P)C2=CC2CO1
C=CC=C=C(P)C(=O)F	13.5 ± 0.7	-39.7 ± 0.6
FC1OCC2=CC2=C1P	60.2 ± 0.7	12.1 ± 0.7  ([1,5] hydrogen shift)
F[C@@]12OC[C@H]3C(=C1P)[C@H]32	65.0 ± 0.6	29.2 ± 0.6  (ring closure (ring of 4))

# BC(=C)C(C)F.CCSC1CS1
B[C@@]1([C@@H](C)F)CS[C@@H](SCC)C1	45.0 ± 2.2	-33.7 ± 0.8

# CSC(CN)OC(C)C
C=S.CC(C)OCCN	65.2 ± 0.7	31.1 ± 0.6
CC(C)O[S+](C)[CH-]CN	66.9 ± 0.7	42.6 ± 0.6  ([1,2] shift of a group)
C=C(OC(C)C)SC.N	68.7 ± 0.6	13.5 ± 0.6  (loss of ammonia)
CS[C-](C[NH3+])OC(C)C	69.8 ± 0.7	63.5 ± 0.7  ([1,3] hydrogen shift)
CC(C)O.CS/C=C/N	75.4 ± 0.6	13.8 ± 0.6
CSC(O)CNC(C)C	80.1 ± 0.6	-1.4 ± 0.6

# C=C(ON)C(C)OC
C/C=C(/C)ON.C=O	50.5 ± 0.6	10.7 ± 0.6  (loss of formaldehyde)
C=CC(=C)ON.CO	69.6 ± 0.6	15.8 ± 0.6  (loss of methanol)
C=C=C(C)OC.NO	93.1 ± 0.6	28.9 ± 0.6

# C=CN/C(=C/C)NO
C=CNC(=N)C=C.O	41.0 ± 2.1	-33.3 ± 0.6  (loss of water)
C=CNC(=N)C(C)O	42.1 ± 2.1	-48.5 ± 0.6  ([1,3] shift of a group)
C=C/N=C(/CC)NO	57.1 ± 0.6	-5.4 ± 0.6  ([1,3] hydrogen shift)

# C[C@@]12C=CCO[C@@H]1CC2
C=C/C=C(/C)CCC=O	41.1 ± 0.4	-3.1 ± 0.4
C=C/C=C(\C)CCC=O	48.0 ± 0.4	-2.9 ± 0.4
CC1(/C=C\CO)C=CC1	74.2 ± 0.4	22.9 ± 0.4
C=COC/C=C\C(=C)C	83.9 ± 2.0	17.3 ± 0.4

# CC(C)C(N)(Cl)CO
CC(C)C(=N)CO.Cl	24.3 ± 0.6	19.7 ± 0.6  (loss of hydrogen chloride)
CC(C)=C(N)CO.Cl	80.2 ± 0.6	23.4 ± 0.6  (loss of hydrogen chloride)
CC(C)C(N)(Cl)C=O.[H][H]	96.9 ± 0.6	32.8 ± 0.6  (loss of hydrogen)
C=O.CC(C)C(N)Cl	104.2 ± 0.6	23.3 ± 0.6  (loss of formaldehyde)

# C=C1NC(=O)C(C#N)[SiH2]1
C=C1N=C(O)C(C#N)[SiH2]1	48.0 ± 0.6	11.0 ± 0.6  ([1,3] hydrogen shift)
C=C1[NH2+]C([O-])=C(C#N)[SiH2]1	68.8 ± 0.6	28.4 ± 0.6  (hydrogen shift)
C=C(N=C=O)[SiH2]C=C=N	73.3 ± 0.6	26.2 ± 0.6
O=C1C=C=NCC(=[SiH2])N1	80.3 ± 0.6	70.6 ± 0.6  ([3,3] sigmatropic shift)
C#C[SiH2]C(C#N)C(=N)O	84.5 ± 0.6	29.1 ± 0.6
C=C(N=C=O)[SiH2]CC#N	88.7 ± 0.6	7.4 ± 0.6

# COC(C)(C)C1(C)CCCO1
C=C(C)C1(C)CCCO1.CO	64.0 ± 0.4	17.4 ± 0.5  (loss of methanol)
COC(C)(C)/C(C)=C/CCO	83.3 ± 0.4	10.3 ± 0.5
COC(C)(C)C(C)CCC=O	90.5 ± 2.1	2.2 ± 0.4
C.CC1(C)O[C@@H]2CC[C@@]1(C)O2	94.5 ± 2.0	-7.7 ± 0.5  (loss of methane)
C=C(OCCC)C(C)(C)OC	109.2 ± 0.5	14.2 ± 0.4

# FC1=C(Cl)CO1.NC1=NCCO1
N=C1OCCN1[C@@]1(F)OC[C@@H]1Cl	15.5 ± 0.8	-39.2 ± 0.8  (addition)
N[C@@]1([C@]2(F)OC[C@H]2Cl)N=CCO1	43.5 ± 0.8	-30.6 ± 0.8  (addition)